Lowest calculated barriers found (gas phase, no zero-point energy; reactants and products apart; closed-shell steps only; ±0.8 kcal/mol)

Reactions of c1c[nH]cn1.c1ccc(-c2ccco2)cc1
1. C1=C[C@@H]2C(c3ccco3)=C[C@H]1[C@@H]1N=CN[C@@H]12; activation energy 43.0 kcal/mol   ΔE = 16.9 kcal/mol
2. C1=CC2=C3OC=C[C@@H]3[C@@H]3N=CN[C@@H]3[C@@H]2C=C1; activation energy 46.2 kcal/mol   ΔE = 20.0 kcal/mol


Reactions of CC(=O)OCC(=O)/N=C/S(C)(=O)=O
1. C=C1OCC(O)(/N=C/S(C)(=O)=O)O1; activation energy 59.1 kcal/mol   ΔE = 24.6 kcal/mol
2. C=S(=O)(O)/C=N/C(=O)COC(C)=O; activation energy 64.4 kcal/mol   ΔE = 44.6 kcal/mol
3. C=C=O.CS(=O)(=O)/C=N/C(=O)CO; activation energy 73.6 kcal/mol   ΔE = 39.1 kcal/mol


Reactions of C=C(C)c1ccccc1.c1ccncc1
1. C[C@@]1(c2ccccc2)C[C@H]2C=C[C@@H]1N=C2; activation energy 32.3 kcal/mol   ΔE = -0.3 kcal/mol


Reactions of C=NC(=O)CC(=O)OC
1. C=C(OC)OCN=C=O; activation energy 34.3 kcal/mol   ΔE = 20.5 kcal/mol
2. C=N/C(O)=C\C(=O)OC; activation energy 58.7 kcal/mol   ΔE = 12.1 kcal/mol
3. COC1=CC(=O)NCO1; activation energy 60.1 kcal/mol   ΔE = 0.1 kcal/mol
4. C=NC(=O)/C=C(\O)OC; activation energy 64.6 kcal/mol   ΔE = 8.0 kcal/mol
5. C/N=C1/OC1C(=O)OC; activation energy 77.0 kcal/mol   ΔE = 34.6 kcal/mol
6. C#N.COC(=O)CC=O; activation energy 79.0 kcal/mol   ΔE = 13.8 kcal/mol